Computed reactions, easiest found (gas phase, no zero-point energy; relative to separate molecules; machine-learned potential, ±3 kJ/mol)

product, barrier, reaction energy (kJ/mol)

Start: C#C/C=C/C=O.CNC
C#CC(/C=C\O)N(C)C	37	-56  (addition)
C#C/C=C/C(O)N(C)C	102	-52  (addition)
C#CC(CC=O)N(C)C	146	-62  (addition)

Start: C=CC=C.NCc1ccc(N)cc1
NCC1=CC=C(N)[C@@H]2CC=CC[C@H]12	160	-50  ([4+2] cycloaddition)